Calculated start, saddle point and product (gas phase, electronic energies; machine-learned potential, ±0.8 kcal/mol)

C#CC(=C=O)C(F)C(C)(C)S → C#C[C@H]1C(=O)SC(C)(C)[C@@H]1F

20
reactant, positions in Å
C 3.25 0.87 -1.62
C 2.45 0.18 -1.04
C 1.48 -0.61 -0.37
C 1.94 -1.48 0.53
O 2.43 -2.24 1.25
C 0.02 -0.49 -0.70
F -0.47 -1.70 -1.17
C -0.89 -0.01 0.44
C -0.39 1.33 0.96
C -2.32 0.12 -0.07
S -0.81 -1.18 1.84
H 3.97 1.47 -2.12
H -0.06 0.22 -1.52
H -1.05 1.69 1.74
H 0.62 1.26 1.36
H -0.39 2.06 0.15
H -2.70 -0.84 -0.42
H -2.97 0.49 0.71
H -2.35 0.82 -0.91
H -1.34 -2.22 1.19

20
transition state, 35.0 kcal/mol above the reactant
C 3.14 -1.09 -2.11
C 2.24 -0.97 -1.32
C 1.16 -0.84 -0.40
C 1.44 -0.94 1.00
O 2.34 -1.17 1.72
C -0.02 0.00 -0.77
F -0.75 -0.65 -1.75
C -0.89 0.26 0.48
C -0.45 1.55 1.16
C -2.37 0.29 0.16
S -0.51 -1.15 1.59
H 3.93 -1.21 -2.81
H 0.27 0.96 -1.21
H -0.99 1.69 2.10
H 0.62 1.55 1.38
H -0.67 2.39 0.51
H -2.70 -0.65 -0.28
H -2.94 0.48 1.06
H -2.57 1.09 -0.55
H 0.10 -1.81 0.27

20
product, -26.3 kcal/mol relative to the reactant
C 3.17 0.33 -0.81
C 2.18 -0.35 -0.73
C 0.99 -1.19 -0.62
C 0.89 -1.80 0.79
O 1.56 -2.70 1.19
C -0.31 -0.44 -0.88
F -1.22 -1.39 -1.32
C -0.83 0.20 0.41
C -0.14 1.53 0.66
C -2.34 0.38 0.38
S -0.39 -1.00 1.73
H 4.04 0.93 -0.88
H -0.21 0.31 -1.67
H -0.45 1.93 1.63
H 0.95 1.44 0.67
H -0.42 2.25 -0.11
H -2.86 -0.56 0.26
H -2.67 0.86 1.30
H -2.60 1.04 -0.45
H 1.07 -2.02 -1.32

Bond lengths, start to saddle to product (Å; atoms in order): S11-H20 1.34, 1.60, 3.53; C3-H20 3.60, 1.59, 1.09; C4-S11 3.06, 2.05, 1.77